Computed reactant, transition state and product (gas phase, electronic energies; machine-learned potential, ±0.6 kcal/mol)

N/C=C1/CCNC1 → N=CC1=CNCC1.[H][H] (loss of hydrogen)

Start (Å)
N 1.217 0.599 -2.378
C 1.431 0.262 -1.033
C 0.463 -0.026 -0.163
C 0.624 -0.294 1.312
C -0.782 -0.014 1.833
N -1.618 -0.538 0.752
C -1.010 -0.055 -0.492
H 1.983 0.355 -2.983
H 0.349 0.251 -2.753
H 2.463 0.317 -0.714
H 1.382 0.332 1.781
H 0.875 -1.340 1.496
H -1.006 -0.520 2.770
H -0.910 1.068 1.979
H -2.578 -0.240 0.838
H -1.350 0.953 -0.774
H -1.250 -0.730 -1.318

Saddle point (Å), 58 kcal/mol above the start
N 1.022 0.348 -2.325
C 1.452 0.353 -1.061
C 0.493 0.343 -0.067
C 0.639 -0.131 1.362
C -0.801 -0.043 1.886
N -1.621 -0.146 0.670
C -0.865 0.259 -0.416
H 1.759 0.126 -2.986
H -0.008 -0.499 -2.246
H 2.500 0.205 -0.815
H 1.323 0.474 1.956
H 0.990 -1.165 1.395
H -1.045 -0.834 2.590
H -0.968 0.923 2.373
H -2.560 0.207 0.724
H -1.326 0.841 -1.198
H -0.696 -0.882 -1.688

Product (Å), 25 kcal/mol from the start
N 1.209 0.660 -2.261
C 1.460 0.463 -1.018
C 0.417 0.293 -0.029
C 0.632 -0.146 1.405
C -0.747 0.124 2.026
N -1.655 0.026 0.871
C -0.911 0.360 -0.249
H 2.076 0.769 -2.779
H -0.395 -1.389 -2.785
H 2.484 0.420 -0.635
H 1.422 0.398 1.919
H 0.874 -1.211 1.446
H -1.019 -0.589 2.799
H -0.774 1.133 2.445
H -2.553 0.471 0.966
H -1.400 0.586 -1.183
H -0.837 -1.988 -2.786

Bond lengths, start to saddle to product (Å; atoms in order): N1-H9 1.01, 1.34, 2.65; C7-H17 1.09, 1.72, 3.46; H9-H17 2.36, 0.96, 0.74


NC1=NNC(O)(F)C1=O → F.NC1=NNC(=O)C1=O (loss of hydrogen fluoride)

Start (Å)
N 1.705 -0.688 1.540
C 0.892 -0.386 0.485
N 1.166 -0.594 -0.758
N 0.200 0.050 -1.576
C -0.951 0.351 -0.792
O -1.526 1.529 -1.145
F -1.895 -0.668 -0.877
C -0.404 0.296 0.643
O -0.956 0.711 1.629
H 1.232 -0.798 2.420
H 2.429 -1.360 1.358
H 0.002 -0.533 -2.376
H -2.156 1.763 -0.455

Saddle point (Å), 27 kcal/mol above the start
N 1.521 -0.970 1.490
C 0.879 -0.447 0.439
N 1.224 -0.571 -0.801
N 0.270 0.198 -1.541
C -0.668 0.743 -0.830
O -1.702 1.377 -1.269
F -2.129 -0.525 -0.071
C -0.260 0.525 0.615
O -0.574 1.120 1.603
H 1.070 -0.913 2.383
H 2.224 -1.671 1.346
H 0.243 0.061 -2.537
H -2.360 0.748 -0.738

Product (Å), -6 kcal/mol from the start
N 2.012 -0.773 1.421
C 1.214 -0.463 0.374
N 1.546 -0.494 -0.872
N 0.430 -0.024 -1.613
C -0.646 0.309 -0.887
O -1.725 0.726 -1.260
F -3.892 1.334 0.178
C -0.186 0.023 0.559
O -0.815 0.146 1.571
H 1.546 -0.958 2.291
H 2.850 -1.293 1.234
H 0.519 0.024 -2.610
H -3.118 1.117 -0.294

Bond lengths, start to saddle to product (Å; atoms in order): C5-F7 1.39, 2.08, 3.57; O6-H13 0.96, 1.05, 1.74; F7-H13 2.48, 1.46, 0.93